[1,3] hydrogen shift, calculated barrier (electronic energies, gas phase; closed-shell steps only; ±0.6 kcal/mol)

(barrier; kcal/mol)
CC(=N)C(C=S)N(C)N | C=C(N)C(C=S)N(C)N | 69
CC(=O)[C@@H]1CC[C@H]([C@@H]2CO2)C1=O | CC(=O)C1=C(O)[C@@H]([C@@H]2CO2)CC1 | 72
C=C(C)C1CCCC1=O | C=C(C)C1=C(O)CCC1 | 77
O=C1[C@@H](CO)CC[C@@H]1C(F)(F)F | OCC1=C(O)C(C(F)(F)F)CC1 | 79
C[C@@H]1[C@@H](O)[C@H]1CN | C[C@H]1[C-](C[NH3+])[C@@H]1O | 74
CC(=O)OC=S | C=C(O)OC=S | 76
CP/N=C(\C)N | CPNC(C)=N | 45
CC[C@@H]1CC[C@H](OC(F)(F)F)C1=O | CCC1=C(O)C(OC(F)(F)F)CC1 | 76
C=CC[C@@H]1CC[C@@H](F)C1=O | C=CCC1=C(O)C(F)CC1 | 77
CS(=O)C1CCC(B(O)O)C1=O | C[S+](O)C1=C([O-])C(B(O)O)CC1 | 52
CC(=O)CC1CCCC1=O | CC(=O)CC1=C(O)CCC1 | 83
CC(=O)OC1CCCC1=O | C=C(O)OC1CCCC1=O | 76
O=C1CCCC1c1ccncc1 | OC1=CCCC1c1ccncc1 | 76
COC(=O)[C@@H]1CC[C@H](C#N)C1=O | COC(=O)C1=C(O)C(C#N)CC1 | 73
O=C1[C@H](C(F)F)CC[C@@H]1c1cccs1 | OC1=C(C(F)F)CCC1c1cccs1 | 78